Computed reactions, easiest found (gas phase, no zero-point energy; products apart; closed-shell steps only; ±0.6 kcal/mol)

Reactions of C=C(C)/C(=C/NO)CN
1. C=N.CC(C)=C=CNO; barrier 66.2 kcal/mol; energy change 39.1 kcal/mol